Calculated reactions, lowest barriers found (electronic energies, gas phase; reactants and products apart; closed-shell steps only; machine-learned potential)

Reactant: C/C=C/C=S.CCC1=C(Cl)ON1
Product: CC[C@@]12NO[C@]1(Cl)[C@H](C)C=CS2
Barrier: 20.3 ± 0.8 kcal/mol
Reaction energy: -47.5 ± 0.9 kcal/mol

Reactant: C/C=C/C=S.CCC1=C(Cl)ON1
Product: C/C=C1\NO[C@@]1(Cl)[C@H](S)/C=C/C
Barrier: 38.5 ± 2.2 kcal/mol
Reaction energy: -25.2 ± 0.8 kcal/mol

---

Reactant: FC1=C(F)OC(S)C1
Product: O=C(F)C(F)CC=S
Barrier: 33.1 ± 0.6 kcal/mol
Reaction energy: -20.6 ± 0.6 kcal/mol

Reactant: FC1=C(F)OC(S)C1
Product: O=C(F)[C@@]1(F)C[C@@H]1S
Barrier: 39.0 ± 2.1 kcal/mol
Reaction energy: -13.5 ± 0.6 kcal/mol

Reactant: FC1=C(F)OC(S)C1
Product: O=C(F)[C@@]1(F)C[C@H]1S
Barrier: 39.4 ± 2.1 kcal/mol
Reaction energy: -12.8 ± 0.6 kcal/mol

Reactant: FC1=C(F)OC(S)C1
Product: O/C(F)=C(/F)CC=S
Barrier: 41.7 ± 0.6 kcal/mol
Reaction energy: +3.7 ± 0.6 kcal/mol

Reactant: FC1=C(F)OC(S)C1
Product: C/C(F)=C(/F)OC=S
Barrier: 59.4 ± 0.6 kcal/mol
Reaction energy: +3.1 ± 0.6 kcal/mol

Reactant: FC1=C(F)OC(S)C1
Product: Fc1ccoc1F.S
Barrier: 62.0 ± 0.6 kcal/mol
Reaction energy: +6.6 ± 0.6 kcal/mol

---

Reactant: C=C1NC1CCl.COC(=O)Br
Product: CO[C@@](O)(Br)CC1=N[C@@H]1CCl
Barrier: 38.0 ± 0.8 kcal/mol
Reaction energy: -8.9 ± 0.8 kcal/mol

Reactant: C=C1NC1CCl.COC(=O)Br
Product: COC(O)(Br)CC1=C(CCl)N1
Barrier: 61.1 ± 0.8 kcal/mol
Reaction energy: +22.2 ± 0.8 kcal/mol

Reactant: C=C1NC1CCl.COC(=O)Br
Product: CC[C@@]1(OC(=O)Br)N[C@H]1CCl
Barrier: 67.2 ± 0.8 kcal/mol
Reaction energy: -37.0 ± 0.8 kcal/mol

---

Reactant: CC#CC(O)=S.SC1=C2OC12
Product: CC1=C(C(O)=S)C12OC=C2S
Barrier: -5.1 ± 0.8 kcal/mol
Reaction energy: -72.7 ± 0.8 kcal/mol

Reactant: CC#CC(O)=S.SC1=C2OC12
Product: CC(=C=C(O)S)SC1=C2OC21
Barrier: 24.7 ± 0.8 kcal/mol
Reaction energy: -8.5 ± 0.8 kcal/mol

---

Reactant: O[C@@]1(CF)[C@H](Cl)[C@@H]1Cl
Product: OC(Cl)(/C=C\Cl)CF
Barrier: 37.3 ± 0.6 kcal/mol
Reaction energy: -11.5 ± 0.6 kcal/mol

Reactant: O[C@@]1(CF)[C@H](Cl)[C@@H]1Cl
Product: F.O=C1C[C@@H](Cl)[C@H]1Cl
Barrier: 61.2 ± 0.6 kcal/mol
Reaction energy: -6.8 ± 0.6 kcal/mol

Reactant: O[C@@]1(CF)[C@H](Cl)[C@@H]1Cl
Product: O/C(=C\F)C(Cl)CCl
Barrier: 61.8 ± 0.6 kcal/mol
Reaction energy: -12.3 ± 0.6 kcal/mol

Reactant: O[C@@]1(CF)[C@H](Cl)[C@@H]1Cl
Product: O=C(CF)C(Cl)CCl
Barrier: 75.4 ± 0.6 kcal/mol
Reaction energy: -21.2 ± 0.6 kcal/mol

Reactant: O[C@@]1(CF)[C@H](Cl)[C@@H]1Cl
Product: FCC1=C(Cl)C1Cl.O
Barrier: 77.6 ± 0.6 kcal/mol
Reaction energy: +32.1 ± 0.6 kcal/mol

---

Reactant: C[C@@H]([C@H](O)CCl)[C@@]1(C)C[C@H]1F
Product: C=C(O)[C@H](C)[C@@]1(C)C[C@H]1F.Cl
Barrier: 61.2 ± 0.8 kcal/mol
Reaction energy: +15.8 ± 0.8 kcal/mol

Reactant: C[C@@H]([C@H](O)CCl)[C@@]1(C)C[C@H]1F
Product: C=C(CCF)[C@@H](C)[C@H](O)CCl
Barrier: 71.5 ± 0.8 kcal/mol
Reaction energy: -4.8 ± 0.8 kcal/mol

Reactant: C[C@@H]([C@H](O)CCl)[C@@]1(C)C[C@H]1F
Product: C/C(F)=C(\C)[C@@H](C)[C@H](O)CCl
Barrier: 71.8 ± 0.8 kcal/mol
Reaction energy: -11.5 ± 0.8 kcal/mol

Reactant: C[C@@H]([C@H](O)CCl)[C@@]1(C)C[C@H]1F
Product: C[C@@H]([C@H](O)CCl)C1(C)C=C1.F
Barrier: 81.5 ± 0.8 kcal/mol
Reaction energy: +37.9 ± 0.8 kcal/mol

Reactant: C[C@@H]([C@H](O)CCl)[C@@]1(C)C[C@H]1F
Product: CCl.C[C@@H](C=O)[C@@]1(C)C[C@H]1F
Barrier: 96.2 ± 0.8 kcal/mol
Reaction energy: +17.1 ± 0.8 kcal/mol

---

Reactant: BCC(C)(C(=C)Cl)/C(C)=C/Cl
Product: C/C(=C\Cl)[C@@]1(C)CBC[C@H]1Cl
Barrier: 15.8 ± 0.8 kcal/mol
Reaction energy: -27.3 ± 0.8 kcal/mol

Reactant: BCC(C)(C(=C)Cl)/C(C)=C/Cl
Product: C=CC(C)(CBCl)/C(C)=C/Cl
Barrier: 46.9 ± 0.8 kcal/mol
Reaction energy: -34.9 ± 0.8 kcal/mol

Reactant: BCC(C)(C(=C)Cl)/C(C)=C/Cl
Product: B=C.C/C(Cl)=C(C)/C(C)=C/Cl
Barrier: 68.1 ± 0.8 kcal/mol
Reaction energy: +34.6 ± 0.8 kcal/mol

---

Reactant: CC(=C=O)CF.N#COC1CO1
Product: C[C@@]1(CF)N=C(O[C@H]2CO2)C1=O
Barrier: 30.0 ± 0.9 kcal/mol
Reaction energy: -22.5 ± 0.8 kcal/mol

Reactant: CC(=C=O)CF.N#COC1CO1
Product: C/C(=C/F)C(=O)C(=N)OC1CO1
Barrier: 37.8 ± 0.9 kcal/mol
Reaction energy: -29.5 ± 0.8 kcal/mol